Isomers by computed energy, kJ/mol (electronic energies, gas phase; best shapes found; from a machine-learned potential, ±2 kJ/mol)

isomer,energy
CCSC(=O)NC,0
CCNC(=S)OC,52
CCSC(=N)OC,88